Substituent effects on [R][SiH2]Cl with 2-methoxybutadiene, calculated (gas phase, no zero-point energy; reactants and products apart; closed-shell steps only; lowest routes found; ±0.8 kcal/mol)

R = methylsulfonyl: C=CC(=C)OC.CS(=O)(=O)[SiH2]Cl → C.C=CC(=C)O[SiH](Cl)S(C)(=O)=O

barrier, reaction energy (kcal/mol)
R = methyl, 66.4, -46.6
R = hydroxy, 64.3, -48.8
R = 4-pyridyl, 65.1, -47.4
R = cyanomethyl, 63.0, -47.8
R = methylsulfonyl, 51.3, -46.2